Isomers by computed energy, kcal/mol (gas phase, no zero-point energy; best shapes found; from a machine-learned potential, ±2 kcal/mol)

| isomer | energy |
|---|---|
| CN/C=C(N)/P=N/O | 0.0 |
| CN/C=C(N)/P=[NH+]\[O-] | 1.5 |
| CNCC(N)=P#[N+][O-] | 7.0 |
| C/N=C/C1(N)PN1O | 12.5 |
| CN/C=C(\N)[PH]#[N+][O-] | 13.5 |
| CN[C@@H]1P2N(O)[C@@]12N | 19.9 |